Calculated reaction energies (gas phase, no zero-point energy; products apart; closed-shell steps only; ±0.6 kcal/mol)

reactant: O=C1CCCCC1=S
product: C=CCCC(S)=C=O
reaction energy: +25.8 kcal/mol

reactant: O=C1CCCCC1=S
product: C=CCC(=O)C(=C)S
reaction energy: +18.4 kcal/mol

reactant: O=C1CCCCC1=S
product: OC1=CCCCC1=S
reaction energy: -3.9 kcal/mol

reactant: O=C1CCCCC1=S
product: OC12CCCC=C1S2
reaction energy: +26.7 kcal/mol

reactant: O=C1CCCCC1=S
product: C=CCCC(=S)C=O
reaction energy: +22.4 kcal/mol

reactant: O=C1CCCCC1=S
product: C=CCCC(O)=C=S
reaction energy: +39.8 kcal/mol

reactant: C=CC(F)CBr
product: C=CC(Br)CF
reaction energy: +0.5 kcal/mol

reactant: C=CC(F)CBr
product: C=C/C=C\Br.F
reaction energy: +10.2 kcal/mol

reactant: C=CC(F)CBr
product: Br.C=CC(=C)F
reaction energy: +14.8 kcal/mol

reactant: C=CC(F)CBr
product: C=C/C=C/Br.F
reaction energy: +10.5 kcal/mol

reactant: C=CC(F)CBr
product: F[C@H]1C[C@H]1CBr
reaction energy: +8.3 kcal/mol

reactant: C=CC(F)CBr
product: C=C=CCBr.F
reaction energy: +23.4 kcal/mol

reactant: CNC(N)[B-]1(C(C)(C)N)S[SH+]1
product: C/N=C/[B-]1(C(C)(C)N)S[SH+]1.N
reaction energy: +8.0 kcal/mol

reactant: CNC(N)[B-]1(C(C)(C)N)S[SH+]1
product: CC(C)(N)[B-]1(C=N)S[SH+]1.CN
reaction energy: +14.4 kcal/mol